Computed reactions and their energies (electronic energies, gas phase; products apart; closed-shell steps only)

reaction, reaction energy (kcal/mol)
COC1(N(C)O)CC1(Cl)Cl>>C=NC1(OC)CC1(Cl)Cl.O,-20 ± 1
CC(C)SC(C)CS>>CC(C)[SH+]C(C)C[S-],48 ± 1
CC(C)SC(C)CS>>C=CC.CC(S)CS,24 ± 1
CC(C)SC(C)CS>>C=CCS.CC(C)S,24 ± 1
CC(C)SC(C)CS>>C=C(C)SC(C)C.S,18 ± 1
CC(C)SC(C)CS>>C=S.CCSC(C)C,28 ± 1
CC(C)SC(C)CS>>CC(C)SC(C)C=S.[H][H],32 ± 1
C=C=C(SC)C(=C)O>>C=C1CC(O)=C1SC,-8 ± 1
C=C=C(SC)C(=C)O>>C=C/C(=[S+]\C)C(=C)[O-],19 ± 2
C=C=C(SC)C(=C)O>>C=C=O.CC#CSC,18 ± 1
C=C=C(SC)C(=C)O>>C=C=C(SC)C(C)=O,-11 ± 1